Easiest computed reactions found for C=C=CC, by partner (electronic energies, gas phase; relative to the pair in contact; products in contact)

barrier and reaction energy in kcal/mol
cyanomethanide → CC#N.[CH2-]C#CC   11.4 ± 0.5   3.3 ± 0.5
ammonium → N.[CH2+]/C=C\C   22.4 ± 0.4   11.8 ± 0.3
dihydrogen phosphate → C/C=C(\C)OP(=O)([O-])O   25.6 ± 0.6   -22.7 ± 0.6
acetylium → C/C=C/CCC#[O+]   22.9 ± 0.3   -34.1 ± 0.3
borohydride → B.[CH2-]/C=C/C   24.2 ± 0.4   21.6 ± 0.4
methanethiolate → [CH2-]/C(=C\C)SC   12.4 ± 0.5   -1.6 ± 0.4